Calculated reactions (gas phase, no zero-point energy; products apart; closed-shell steps only)

reactant: CS[C@](O[C@H](Cl)CF)([NH:1]C)[SH:2]
product: CS[C@](O[C@H](Cl)CF)([NH2+:1]C)[S-:2]
bonds: broken S2–H3; formed N1–H3
barrier: 116 ± 3 kJ/mol
reaction energy: 47 ± 3 kJ/mol

reactant: CC[C@H]1C[C@@H:1](O)[C@@:2]2(C)[C@@H]1[O:3]2
product: CC[C@H]1C[C:1](O)=[C:2](C)[C@@H]1[OH:3]
bonds: broken C1–H4, C2–O3; formed O3–H4
barrier: 265 ± 2 kJ/mol
reaction energy: -53 ± 2 kJ/mol

reactant: CC[C@H]1C[C@@H](O)[C@@:1]2([CH3:2])[C@@H]1[O:3]2
product: CC[C@H]1C[C@@H](O)[C:1](=[CH2:2])[C@@H]1[OH:3]
bonds: broken C1–O3, C2–H4; formed O3–H4
barrier: 265 ± 2 kJ/mol
reaction energy: -15 ± 2 kJ/mol

reactant: CC[C@H]1C[C@@H](O)[C@:1]2(C)[O:2][C@H:3]12
product: CC[C@H]1C[C@@H](O)[C@H:1](C)[C:3]1=[O:2]
bonds: broken C1–O2, C3–H4; formed C1–H4
barrier: 278 ± 9 kJ/mol
reaction energy: -92 ± 2 kJ/mol

reactant: CC[C@@H]1[C@H]2O[C@@]2(C)[C@H:2]([OH:3])[CH2:1]1
product: CC[C@@H]1[C@H]2O[C@@]2(C)[CH:2]=[CH:1]1.[OH2:3]
bonds: broken C1–H4, C2–O3; formed O3–H4
barrier: 295 ± 2 kJ/mol
reaction energy: 64 ± 2 kJ/mol

reactant: CC[C@H]1C[C@@H](O)[C@:1]2([CH3:2])[O:3][C@H:4]12
product: CC[C@H]1C[C@@H](O)[C:1](=[O:3])[C@H:4]1[CH3:2]
bonds: broken C1–C2, O3–C4; formed C2–C4
barrier: 306 ± 9 kJ/mol
reaction energy: -85 ± 2 kJ/mol